Isomers by computed energy, eV (gas phase, no zero-point energy; best shapes found; ±0.018 eV)

isomer,energy
C/C([O-])=C(\O)c1ccco1,0.00
C=C([O-])C(O)c1ccco1,0.01
CC(=O)C([O-])c1ccco1,0.26
CC(=O)O[CH-]c1ccco1,0.68
CC(=O)C(O)c1[c-]cco1,1.01
CC(=O)[C@@H]1O[C@@H]2[CH-]C=C1O2,2.32

---

isomer,energy
N[C@@H]1CO[C@H](F)SN1P,0.00
N[C@H](CO[C@H](F)S)N=P,0.50
N=CCOC(F)SNP,0.58